Calculated barriers (gas phase, no zero-point energy; relative to separate molecules; closed-shell steps only)

reaction, barrier (kcal/mol)
C=C=C[C@]1(F)OC(Cl)(Cl)[C@@H]1C>>C=C1C=C(F)C(C)C(Cl)(Cl)O1  46 ± 1
C=C=C[C@]1(F)OC(Cl)(Cl)[C@@H]1C>>C=C/C=C(/F)OC(Cl)(Cl)C=C  51 ± 1
C=C=C[C@]1(F)OC(Cl)(Cl)[C@@H]1C>>C=C=CC1(F)OC(Cl)=C1C.Cl  51 ± 1
C=C=C[C@]1(F)OC(Cl)(Cl)[C@@H]1C>>C=C=CC1=C(C)C(Cl)(Cl)O1.F  60 ± 1
C=C=C[C@]1(F)OC(Cl)(Cl)[C@@H]1C>>C=C=CC(=O)F.CC=C(Cl)Cl  62 ± 1
Cc1cc(O)[nH]c1C>>CC1=CC(O)=NC1C  46 ± 1
Cc1cc(O)[nH]c1C>>CC1=CC(O)N=C1C  51 ± 1
Cc1cc(O)[nH]c1C>>CC1=C(C)[NH2+]C([O-])=C1  62 ± 1
Cc1cc(O)[nH]c1C>>CC1=C(C)NC(=O)C1  62 ± 1
Cc1cc(O)[nH]c1C>>Cc1cc([OH2+])[n-]c1C  70 ± 1
Cc1cc(O)[nH]c1C>>CC1=CC(=O)NC1C  92 ± 1
C[B-]1(/[O+]=C2\C[SiH2]2)COC1=S>>C=C1O[B-]2(C)COC2=[S+][SiH2]1  7 ± 1
C[B-]1(/[O+]=C2\C[SiH2]2)COC1=S>>C[B-]1(OC2=C[SiH2]2)COC1=[SH+]  15 ± 1
C=C1N=NCC(O)=C1S>>C=C=C(S)C(=C)O.N#N  26 ± 1
C=C1N=NCC(O)=C1S>>CC1=C([S-])C(=[OH+])CN=N1  36 ± 1
C=C1N=NCC(O)=C1S>>Cc1nncc(O)c1S  58 ± 1
N=C=CC1CCS1>>N#C/C=C\CCS  32 ± 1
N=C=CC1CCS1>>N=C/C=C\CC=S  43 ± 2
N=C=CC1CCS1>>N=C=CCCC=S  56 ± 1
N=C=CC1CCS1>>N#CCC1CCS1  64 ± 1
N=C=CC1CCS1>>CCS/C=C/C#N  69 ± 1
COC1=CSN1C=O.S=C1CCN1>>COC12[CH-][S+]1N2C(O)SC1=NCC1  14 ± 1
COC1=CSN1C=O.S=C1CCN1>>COC1(SC2=NCC2)CSN1C=O  20 ± 1
CCC(N)(CS)N(C)N>>CCC(=N)CS.CNN  57 ± 1
CCC(N)(CS)N(C)N>>CCC([NH3+])([CH-]S)N(C)N  65 ± 1
CCC(N)(CS)N(C)N>>C/C=C(\N)CS.CNN  65 ± 1
CCC(N)(CS)N(C)N>>CCC(=N)N(C)N.CS  73 ± 1
CCC(N)(CS)N(C)N>>C=S.CCC(N)N(C)N  74 ± 1
CCC(N)(CS)N(C)N>>C/C=C(/CS)N(C)N.N  76 ± 1
CCC(N)(CS)N(C)N>>CC.CN(N)C(=N)CS  89 ± 1
CC(CN)N(C)O>>C=NC(C)CN.O  59 ± 1
CC(CN)N(C)O>>CC(CN)NCO  86 ± 1
CC(CN)N(C)O>>CCCN.CN=O  106 ± 1